Computed reactions, easiest found (electronic energies, gas phase; reactants and products apart; closed-shell steps only; from a machine-learned potential, ±2 kJ/mol)

**CC(Cl)CCC#N**
→ C=CCCC#N.Cl: reaction energy 93 kJ/mol, activation energy 237 kJ/mol
→ C/C=C/CC#N.Cl: reaction energy 85 kJ/mol, activation energy 252 kJ/mol
→ C=C(C)Cl.C=C=N: reaction energy 214 kJ/mol, activation energy 319 kJ/mol
→ CC(CCl)CC#N: reaction energy 6 kJ/mol, activation energy 340 kJ/mol
→ N=C1CCC(Cl)C1: reaction energy 14 kJ/mol, activation energy 406 kJ/mol


**C=N/N=C\C.CB1CCOC1**
→ C=COC[BH-](C)[N+](=C)/N=C\C: reaction energy -11 kJ/mol, activation energy 178 kJ/mol